Calculated relative energies of isomers, kcal/mol (electronic energies, gas phase; best shapes found; ±0.6 kcal/mol)

CC1(C)OCC(O)P1F < CP1[C@@H](O)CO[C@]1(C)F < CPC(C)(F)OCC=O < C=C(F)P(C)C(O)CO
0.0, 14.0, 29.6, 32.0

---

CC1(Cl)NOCCC1=O < CC1(Cl)NOCC=C1O < CC(Cl)NOCC=C=O
0.0, 5.8, 19.2